Lowest calculated barriers found (gas phase, no zero-point energy; products apart)

From COCC(CCl)SN=O
  COCC(=S)CCl.N=O   activation energy 41.1 ± 0.7 kcal/mol, reaction energy +32.2 ± 2.1 kcal/mol
  C=C(COC)SN=O.Cl   activation energy 63.0 ± 0.6 kcal/mol, reaction energy +19.2 ± 0.6 kcal/mol
  C=C(CCl)SN=O.CO   activation energy 63.9 ± 0.6 kcal/mol, reaction energy +18.3 ± 0.6 kcal/mol
  COCC(C)=S.O=NCl   activation energy 64.5 ± 0.6 kcal/mol, reaction energy +22.6 ± 0.6 kcal/mol
  COCC(S)(CCl)N=O   activation energy 65.3 ± 0.6 kcal/mol, reaction energy +7.2 ± 0.6 kcal/mol

From C=C(N)[C@H]1N[C@@H]1F
  C=C(N)[CH-]/[NH+]=C/F   activation energy 37.9 ± 0.5 kcal/mol, reaction energy +23.2 ± 0.5 kcal/mol
  C=C(N)[CH-]/[NH+]=C\F   activation energy 52.6 ± 0.5 kcal/mol, reaction energy +19.7 ± 0.5 kcal/mol
  C/C(N)=C\C(=N)F   activation energy 56.1 ± 2.1 kcal/mol, reaction energy -28.4 ± 0.5 kcal/mol
  C=C(N)C1C=N1.F   activation energy 60.0 ± 0.5 kcal/mol, reaction energy +19.1 ± 0.5 kcal/mol
  CC(=N)[C@H]1N[C@@H]1F   activation energy 64.5 ± 0.5 kcal/mol, reaction energy -7.1 ± 0.5 kcal/mol

From C=C(Cl)C#CC(N)(O)S
  C=C(Cl)C#CC(N)=O.S   activation energy 27.1 ± 0.6 kcal/mol, reaction energy -7.1 ± 0.6 kcal/mol
  C=C(Cl)C#CC([NH3+])(O)[S-]   activation energy 28.9 ± 0.6 kcal/mol, reaction energy +15.4 ± 0.6 kcal/mol
  C=C(Cl)C#CC(N)=S.O   activation energy 35.6 ± 0.7 kcal/mol, reaction energy -5.1 ± 0.6 kcal/mol
  C=C(Cl)/C=C(\S)C(N)=O   activation energy 36.3 ± 0.6 kcal/mol, reaction energy -45.9 ± 0.6 kcal/mol
  C=C(Cl)C#CC(=O)S.N   activation energy 38.2 ± 0.6 kcal/mol, reaction energy +1.3 ± 0.6 kcal/mol
  C=C(Cl)C#CC(=N)O.S   activation energy 41.0 ± 0.6 kcal/mol, reaction energy +4.0 ± 0.6 kcal/mol
  C=C(Cl)C#CC(=N)S.O   activation energy 54.1 ± 0.7 kcal/mol, reaction energy +6.2 ± 0.6 kcal/mol